Isomers, calculated energies in eV (electronic energies, gas phase; best shapes found; from a machine-learned potential, ±0.02 eV)

C=C(CC)C(=O)N(C)C  0.00
C/C(C=O)=C(\C)N(C)C  0.72
C=C(COC)/C(C)=N/C  1.19
C=C1COC1(C)N(C)C  1.55
C=C(C[O-])C(=C)[NH+](C)C  3.46

C[C@@]12CCO[C@]1(C)S2  0.00
C/C(S)=C(\C)CC=O  0.35
CC1=C(C)SOCC1  0.63
C=C(CCO)C(C)=S  0.66
CC(=S)C1(C)CCO1  0.96
C=C(S)C1(C)CCO1  1.14

NC1=NS1=O  0.00
NC(=S)N=O  0.69
NC1=NOS1  1.18
N=C1NOS1  1.56

CC#C[C@@H]1[C@@H]2[C@@H](CC=O)[C@H]12  0.00
C=C=C=C[C@H]1C[C@@H]1[C@@H]1CO1  0.52
CC#C[C@H]1[C@@H]2[C@H]1[C@H]2[C@@H]1CO1  0.95